Lowest calculated barriers found (gas phase, no zero-point energy; reactants and products apart; closed-shell steps only; machine-learned potential)

product, reaction energy, barrier (eV)

**C=NC(P)/C(F)=C\O**
FC1=COCNC1P	-0.38 ± 0.02	1.70 ± 0.02
CN1[C@@H](P)[C@]1(F)C=O	0.21 ± 0.02	1.90 ± 0.02
C#N.OC/C(F)=C/P	0.13 ± 0.02	2.13 ± 0.03
C=N/C=C(\F)C=O.P	0.66 ± 0.03	2.17 ± 0.02
CN1PC1/C(F)=C\O	-0.09 ± 0.02	2.74 ± 0.02

**CCOCCOC/C(N)=N/N**
CCOCCO/C=C(\N)NN	0.68 ± 0.03	2.80 ± 0.03
C=C.N/N=C(\N)COCCO	0.77 ± 0.03	3.06 ± 0.03

**C[C@@H]1[C@@H]2OC(=O)C(=O)ON12**
C/C=N\C=O.O=C=O.[C-]#[O+]	-2.86 ± 0.03	1.49 ± 0.03
C[C@@H]1[C@@H]2OC(=O)N12.O=C=O	-2.13 ± 0.03	2.24 ± 0.09
CC1NC1=O.O=C=O.[C-]#[O+]	-2.09 ± 0.03	3.02 ± 0.03
CC1=NC1OC(=O)C(=O)O	-1.66 ± 0.03	3.06 ± 0.03

**N#COCC(N)F**
C=C(N)F.N=C=O	-0.42 ± 0.02	1.91 ± 0.02
F.N#COCC=N	0.76 ± 0.02	2.13 ± 0.02
F.N#CO/C=C/N	0.84 ± 0.02	2.30 ± 0.02
N=C1NC(F)CO1	-1.03 ± 0.02	2.72 ± 0.02
C=C(N)F.N#CO	0.65 ± 0.02	2.93 ± 0.02
COC#N.N=CF	0.87 ± 0.02	4.78 ± 0.02

**CCC(S)CCCO**
CC/C=C/CCO.S	0.89 ± 0.02	2.96 ± 0.02
C=CCC(S)CC.O	0.48 ± 0.02	3.14 ± 0.02
CC.OCCCC=S	0.97 ± 0.02	3.44 ± 0.02
CCC=S.CCCO	0.95 ± 0.02	3.46 ± 0.02
C=O.CCC(S)CC	0.79 ± 0.02	4.07 ± 0.03

**C=C(C)CC(F)(F)CO**
CC1(C)CC(F)(F)CO1	-0.50 ± 0.03	2.31 ± 0.03
C=C(C)/C=C(\F)CO.F	0.87 ± 0.03	2.69 ± 0.03
CC1(C)CC(F)(F)C1O	-0.01 ± 0.03	2.86 ± 0.09
C=C(C)C/C(F)=C\O.F	1.02 ± 0.03	3.05 ± 0.03
C=C(C)CCC(O)(F)F	-0.56 ± 0.03	4.84 ± 0.03

**C=N[C@@H]1[C@@H](N)[C@H]1[C@H](C)C(C)=N**
C/N=C/[C@@H](C=N)[C@H](C)C(C)=N	-0.48 ± 0.03	2.29 ± 0.03
C=NC[C@@H](C=N)[C@H](C)C(C)=N	-0.37 ± 0.03	3.63 ± 0.03

**C/N=C(/Cl)[BH2-][O+]1[C@@H]2[C@@H](S)[C@@]21Br**
C/N=C(/Cl)[BH2-]O/C(Br)=C/C=[SH+]	-2.95 ± 0.03	0.83 ± 0.03
C[N+]#C[BH-](Cl)OC(Br)C1[CH-][SH+]1	-2.37 ± 0.03	1.87 ± 0.03

**C/N=C(\N)Br.C=C(N)CO**
CN(CC(N)CO)C(=N)Br	-0.89 ± 0.03	2.36 ± 0.03

**CSC#CC(N)O**
CSC#CC=O.N	0.35 ± 0.02	1.77 ± 0.02
CSC#CC=N.O	0.39 ± 0.02	2.22 ± 0.02
C#CSC.NC=O	-0.02 ± 0.02	2.28 ± 0.02
CSC1=[C-]C(O)[NH2+]1	2.07 ± 0.02	2.29 ± 0.02
CS/C=C1/OC1N	0.06 ± 0.02	3.27 ± 0.02

**N[C@@H]1C[C@@H]1S.OC1=CN=CC1**
N[C@]1([C@@]2(O)C=NCC2)C[C@@H]1S	-1.14 ± 0.03	2.02 ± 0.03
N[C@@H]1C[C@@]1(S)[C@@]1(O)C=NCC1	-1.01 ± 0.03	2.17 ± 0.03
N[C@]1([C@H]2C[C@H](O)C=N2)C[C@@H]1S	-1.07 ± 0.03	2.31 ± 0.03

**CO[C@@H](C)/C=C/[C@@H](C)N**
C/C=C/CC(C)N.C=O	0.50 ± 0.03	2.10 ± 0.03